Computed reactions and barriers (gas phase, no zero-point energy; relative to separate molecules; products apart, ions in contact; machine-learned potential)

reactant: CC(=O)O[C:1](C)=[O:2].[O-][N+]([OH:3])=[O:4]
product: CC(=O)O[C:1](C)([OH:2])[O:4][N+]([O-])=[O:3]
bonds: broken O3–H5; formed C1–O4, O2–H5
barrier: 13.9 ± 0.8 kcal/mol
reaction energy: -3.9 ± 0.8 kcal/mol

reactant: CC(=O)OC([CH3:1])=[O:2].O=[N+]([OH:3])[O-:4]
product: CC(=O)OC(=[CH2:1])[OH:2].[O-][N+](=[O:3])[OH:4]
bonds: broken C1–H5, O3–H6; formed O2–H6, H5–O4
barrier: 25.5 ± 0.8 kcal/mol
reaction energy: 17.6 ± 0.8 kcal/mol

reactant: CC(=O)O[C:1](C)=[O:2].O[N+](=[O:3])[O-:4]
product: CC(=O)O[C:1]1(C)[O:2][O:4]N(O)[O:3]1
bonds: formed C1–O3, O2–O4
barrier: 58.1 ± 0.8 kcal/mol
reaction energy: 55.8 ± 0.8 kcal/mol

reactant: CC(=O)OC(=O)[CH3:1].O=[N+:3]([O-])[OH:2]
product: CC(=O)OC(=O)[CH2:1][N+:3](=O)[O-].[OH2:2]
bonds: broken C1–H4, O2–N3; formed C1–N3, H4–O2
barrier: 58.8 ± 0.8 kcal/mol
reaction energy: -22.6 ± 0.8 kcal/mol

reactant: CC(=O)OC(=O)[CH3:1].O[N+](=[O:2])[O-:3]
product: CC(=O)OC(=O)[CH2:1][O:2]N(O)[OH:3]
bonds: broken C1–H4; formed C1–O2, H4–O3
barrier: 62.7 ± 2.1 kcal/mol
reaction energy: 9.0 ± 0.8 kcal/mol

---

reactant: C[C:1](C(F)F)=[O:2].[O-][N+](=[CH2:3])[CH3:4]
product: C[C:1](C(F)F)([OH:2])[CH2:3][N+]([O-])=[CH2:4]
bonds: broken C4–H5; formed C1–C3, O2–H5
barrier: 20.7 ± 0.7 kcal/mol
reaction energy: -16.3 ± 0.7 kcal/mol

reactant: C[N+](=[CH2:3])[O-:4].FC(F)C([CH3:1])=[O:2]
product: CN([CH2:3][O:2]C(C(F)F)=[CH2:1])[OH:4]
bonds: broken C1–H5; formed O2–C3, H5–O4
barrier: 27.0 ± 0.7 kcal/mol
reaction energy: -3.9 ± 0.7 kcal/mol

reactant: C[C:1](=[O:2])[CH:3](F)[F:4].C[N+](=[CH2:5])[O-:6]
product: CN1[CH2:5][O:2][C@:1](C)([F:4])[C@@H:3](F)[O:6]1
bonds: broken C3–F4; formed C1–F4, O2–C5, C3–O6
barrier: 43.9 ± 0.7 kcal/mol
reaction energy: -24.9 ± 0.7 kcal/mol

reactant: C[N+](=[CH2:3])[O-:4].O=[C:1](C(F)F)[CH3:2]
product: CN([CH2:3][CH3:2])[O:4][C:1](=O)C(F)F
bonds: broken C1–C2; formed C1–O4, C2–C3
barrier: 57.2 ± 0.8 kcal/mol
reaction energy: -25.5 ± 0.7 kcal/mol

reactant: C=[N+:3]([O-])[CH3:4].CC(=O)[CH:1](F)[F:2]
product: C/C([O-])=[CH:1]\F.C=[N+:3]=O.[F:2][CH3:4]
bonds: broken C1–F2, N3–C4; formed F2–C4
barrier: 98.0 ± 2.1 kcal/mol
reaction energy: 57.4 ± 2.1 kcal/mol

---

reactant: C[N+](=[CH2:2])[O-:3].O=CCc1ccn[cH:1]c1
product: CN([CH2:2][c:1]1cc(CC=O)ccn1)[OH:3]
bonds: broken C1–H4; formed C1–C2, H4–O3
barrier: 34.6 ± 0.9 kcal/mol
reaction energy: -23.4 ± 0.9 kcal/mol

reactant: C=[N+:3](C)[O-:4].O=CCc1ccn[cH:2][cH:1]1
product: C=[N:3]C.O=CCC1=CC=N[C@@H:2]2[C@H:1]1[O:4]2
bonds: broken N3–O4; formed C1–O4, C2–O4
barrier: 56.4 ± 1.0 kcal/mol
reaction energy: 7.5 ± 0.9 kcal/mol